[R]C(N)(O)CC(C)(C)C (loss of ammonia): calculated barriers against R (gas phase, no zero-point energy; products apart; lowest routes found; from a machine-learned potential, ±3 kJ/mol)

R = cyclopropyl: CC(C)(C)CC(N)(O)C1CC1 → CC(C)(C)CC(=O)C1CC1.N

| R | barrier (kJ/mol) | reaction energy (kJ/mol) |
|---|---|---|
| chloromethyl | 157 | 32 |
| isopropenyl | 159 | 5 |
| ethyl | 163 | 12 |
| H | 170 | 38 |
| propargyl | 170 | 26 |
| cyclopropyl | 183 | 4 |